Isomers, calculated energies in kcal/mol (gas phase, electronic energies; best shapes found; ±0.6 kcal/mol)

O=C(O)CCC(=O)F  0.0
O=C1CCC(O)(F)O1  4.6
O=C(O)C/C=C(/O)F  25.5
O=C(F)CC=C(O)O  26.2
OC1=CCC(O)(F)O1  31.8
OC1(O)CC=C(F)O1  35.5

CC1=CCC1(C)Cl  0.0
C=C=CC(C)CCl  11.4
CC1=CC1(C)CCl  25.6